[1,6] hydrogen shift: 4 computed examples (gas phase, no zero-point energy)

barrier, reaction energy in kcal/mol
OC#CC=C=NCSS → [O-]C#CC=C=[NH+]CSS: 47.4 ± 0.6, +4.8 ± 0.6
CNC(CCCC=S)N=O → CN/C(CCCC=[SH+])=N\[O-]: 41.7 ± 2.1, +29.6 ± 2.1
C/C=C(\C(O)=C=S)C1(C)CO1 → C=C/C(=C(/O)[C]S)C1(C)CO1: 37.5 ± 0.8, +32.5 ± 0.8
C#CC(=O)/C(C)=N\CC → C=C=C([O-])C(C)=[N+]=CC: 53.0 ± 0.6, +30.9 ± 2.1